[R]CC#N with cyanide (addition): computed barriers against R (gas phase, no zero-point energy; relative to the pair in contact; lowest routes found; from a machine-learned potential, ±3 kJ/mol)

R = acetoxy: CC(=O)OCC#N.[C-]#N → CC(=O)OC/[C-]=N\C#N

barrier, kJ/mol
N#CCOC(F)(F)F.[C-]#N → N#C/N=[C-]\COC(F)(F)F: 171
N#CCC(F)(F)F.[C-]#N → N#C/N=[C-]\CC(F)(F)F: 182
CS(=O)(=O)CC#N.[C-]#N → CS(=O)(=O)C/[C-]=N\C#N: 186
CC(=O)OCC#N.[C-]#N → CC(=O)OC/[C-]=N\C#N: 189
COC(=O)CC#N.[C-]#N → COC(=O)C/[C-]=N\C#N: 201